Easiest computed reactions found for C=CCC=O, by partner (electronic energies, gas phase; relative to separate molecules; from a machine-learned potential)

- hydrogen chloride → C=CCC(O)Cl (barrier 22.8 ± 0.4 kcal/mol, reaction energy -13.1 ± 0.4 kcal/mol)
- N,N-dimethylvinylamine → C=C/C=C/OC(C)N(C)C (barrier 22.5 ± 0.7 kcal/mol, reaction energy -13.9 ± 0.7 kcal/mol)
- methyl vinyl ether → C=C/C=C\OC(C)OC (barrier 29.4 ± 0.4 kcal/mol, reaction energy -17.8 ± 0.4 kcal/mol)
- phosphine → CC(P)CC=O (barrier 45.0 ± 0.4 kcal/mol, reaction energy -25.6 ± 0.4 kcal/mol)
- imidazole → O=CC[C@H]1C[C@H]2C=N[C@@H]1N2 (barrier 25.9 ± 0.7 kcal/mol, reaction energy -5.9 ± 0.7 kcal/mol)
- hydrazine → C=CCC(O)NN (barrier 27.1 ± 0.5 kcal/mol, reaction energy -16.8 ± 0.5 kcal/mol)
- 1,3-butadiene → O=CCC1CC=CCC1 (barrier 23.3 ± 0.4 kcal/mol, reaction energy -44.4 ± 0.4 kcal/mol)
- hydroxyborane → C=CCCOBO (barrier 11.4 ± 0.5 kcal/mol, reaction energy -54.5 ± 0.5 kcal/mol)
- cyclopentadiene → O=CC[C@H]1C[C@H]2C=C[C@@H]1C2 (barrier 17.2 ± 0.4 kcal/mol, reaction energy -29.1 ± 0.4 kcal/mol)
- methanol → C=CCC(O)OC (barrier 30.2 ± 0.3 kcal/mol, reaction energy -16.7 ± 0.3 kcal/mol)